Addition, calculated (gas phase, no zero-point energy; relative to separate molecules; closed-shell steps only)

reaction energy in kJ/mol
CNC(=O)N=S.FC1=C[C@@H]2N[C@H]12 | CN/C(O)=N/SC1=C(F)[C@H]2N[C@@H]12 | -145 ± 9
C=C(N)C(=O)S.OC#CS | C=C(N)C(O)(S)C(S)=C=O | -147 ± 3
C=CC(=O)S.O=C1C(=O)N2ON1O2 | C=CC(=S)OC1(O)C(=O)N2ON1O2 | -52 ± 4
CC(F)C=O.N/C(F)=C(\N)S | C[C@@H](F)[C@@H](O)[C@](N)(F)C(N)=S | -164 ± 3
CS/C(F)=C\O.N=C=C1NC1=O | CS[C@@](F)(C=O)C(=N)[C@H]1NC1=O | -217 ± 4
C=C(N)C(=O)S.OC#CS | C=C(N)C(=S)O/C(O)=C/S | -161 ± 3
CC(Cl)SC#N.SC1C=CN1 | C[C@@H](Cl)SC(=N)[C@@H]1C=N[C@H]1S | -92 ± 3
Cc1ncoc1C.O=NC1OC1=S | C=C1OC=N[C@@]1(C)[C@@]1(S)O[C@@H]1N=O | -30 ± 4
CC1=C(N)SC1.CC1CSC=N1 | CC1=N[C@@H]([C@]2(C)CS[C@H]2N)SC1 | -114 ± 4
C/C=C1\NC1F.C=C(NN)SC | CC[C@@]1(C/C(=N\N)SC)N[C@H]1F | -209 ± 4
CC1=NCN1O.COC(=S)CP | CO/C(=C\P)SC1(C)NCN1O | +14 ± 4
C=C(CN)CBr.N#CCCS | N=C(CCS)C/C(=C/N)CBr | -59 ± 3
CC1=C(N)SC1.CC1CSC=N1 | C=C1CS[C@@]1(N)[C@H]1N[C@H](C)CS1 | -54 ± 4
C=CC(F)N=O.OC/C=C\CF | O=N/C(F)=C/CC(CF)CCO | -119 ± 4
C=C(Cl)CNO.N/C=C1\OC1=O | C[C@@](Cl)(CNO)[C@@]1(C=N)OC1=O | -156 ± 4
COCN=C=N.N=C(S)/C=C/N | COCNC(=N)NC(S)=C=CN | +5 ± 4
NC(=O)CO.NC(=O)N1CN1 | N=C(CO)OC(N)(O)N1CN1 | +71 ± 3
CNC(=O)F.N=CCOCO | CNC(O)(F)/N=C\COCO | +32 ± 3
C=C=C(C)OC.NOC1=COC1 | C=CC(C)(NOC1=COC1)OC | -140 ± 4
CC1=NCN1O.COC(=S)CP | CO[C@@](S)(CP)[C@@]1(C)N=CN1O | -20 ± 4
C/C=C1\NC1F.C=C(NN)SC | C=C(SC)N(N)[C@@]1(CC)N[C@@H]1F | -135 ± 4
C=C(F)C#CC.COC(=S)ON | CC=C=C(F)CNOC(=S)OC | -63 ± 4
C=CSCBr.CC(C)(Br)CO | CC(C)(Br)C(O)CCSCBr | -104 ± 3
C=CSCBr.CC(C)(Br)CO | CC(Br)(CO)CCCSCBr | -92 ± 3
C/C=C(\F)S.N#CC1CC1 | CC[C@@](F)(S)[C@@H]1C[C@@H]1C#N | -115 ± 3